Lowest calculated barriers found (electronic energies, gas phase; products apart; machine-learned potential)

reactant: C/C=N/C(O)(F)C(C)=C=O
product: CC(=C=O)C(=O)F.CC=N
barrier: 38.4 ± 0.7 kcal/mol
reaction energy: 0.0 ± 0.7 kcal/mol

reactant: C/C=N/C(O)(F)C(C)=C=O
product: C/C=N/C(=O)F.CC#CO
barrier: 50.1 ± 0.7 kcal/mol
reaction energy: 35.7 ± 0.7 kcal/mol

reactant: C/C=N/C(O)(F)C(C)=C=O
product: C/C(C=O)=C(\O)F.CC#N
barrier: 52.5 ± 0.7 kcal/mol
reaction energy: 1.1 ± 0.7 kcal/mol

reactant: C/C=N/C(O)(F)C(C)=C=O
product: C/C(C=O)=C(/O)F.CC#N
barrier: 53.0 ± 0.7 kcal/mol
reaction energy: -7.7 ± 0.7 kcal/mol

reactant: C/C=N/C(O)(F)C(C)=C=O
product: C/C=N/C(=O)F.CC=C=O
barrier: 54.0 ± 0.7 kcal/mol
reaction energy: 6.7 ± 0.7 kcal/mol

---

reactant: F[C@@H]1[C@H]2CN1ON=CS2
product: [O-][N+]12CC(SC=N1)C2F
barrier: 19.3 ± 2.1 kcal/mol
reaction energy: -5.6 ± 0.7 kcal/mol

reactant: F[C@@H]1[C@H]2CN1ON=CS2
product: O=NCS[C@@H]1C=N[C@@H]1F
barrier: 38.2 ± 0.9 kcal/mol
reaction energy: -13.3 ± 0.6 kcal/mol

reactant: F[C@@H]1[C@H]2CN1ON=CS2
product: FC1C=CN1ONC=S
barrier: 63.6 ± 0.7 kcal/mol
reaction energy: 9.7 ± 0.6 kcal/mol

---

reactant: COC1NNC(C(C)=O)=C1S
product: COC1NN/C(=C(\C)O)C1=S
barrier: 6.3 ± 0.8 kcal/mol
reaction energy: -0.3 ± 0.8 kcal/mol

---

reactant: C/C=C(/C)OC(NC)C(C)=O
product: C/N=C/C(C)=O.CCC(C)=O
barrier: 31.1 ± 0.8 kcal/mol
reaction energy: -3.4 ± 0.8 kcal/mol

---

reactant: N=C1OC1(O)OCF
product: N=C(O)C(=O)OCF
barrier: 2.2 ± 0.6 kcal/mol
reaction energy: -42.1 ± 0.6 kcal/mol

reactant: N=C1OC1(O)OCF
product: O=C(O)OCF.[C-]#[NH+]
barrier: 20.2 ± 0.6 kcal/mol
reaction energy: -21.1 ± 0.6 kcal/mol

---

reactant: C=NCC(N)(O)CN
product: C=NCC(=O)CN.N
barrier: 39.3 ± 0.6 kcal/mol
reaction energy: 13.5 ± 0.6 kcal/mol

reactant: C=NCC(N)(O)CN
product: C=NC.NCC(N)=O
barrier: 48.4 ± 0.6 kcal/mol
reaction energy: 2.1 ± 0.6 kcal/mol

reactant: C=NCC(N)(O)CN
product: C=NCC(=N)CN.O
barrier: 55.0 ± 0.6 kcal/mol
reaction energy: 16.5 ± 0.6 kcal/mol

reactant: C=NCC(N)(O)CN
product: C=NC/C(N)=C/N.O
barrier: 59.0 ± 0.6 kcal/mol
reaction energy: 15.8 ± 0.6 kcal/mol

reactant: C=NCC(N)(O)CN
product: C=N/C=C(\O)CN.N
barrier: 61.4 ± 0.6 kcal/mol
reaction energy: 14.4 ± 0.6 kcal/mol